Isomers, calculated energies in kJ/mol (gas phase, no zero-point energy; best shapes found; machine-learned potential)

C1CC[C@@H]2PNCN[C@H]2C1  0
C=N[C@H]1CCCC[C@@H]1PN  51 ± 3
CCCCC1C=PNCN1  71 ± 3
C=NP[C@H]1CCCC[C@@H]1N  72 ± 3
CCCCC1C=NCNP1  80 ± 3
P=NCNC1CCCCC1  113 ± 3
[CH-]1CCC[C@@H]2PNC[NH2+][C@@H]12  320 ± 3

---

C=CC(=C=CF)C(=C)N  0
C/C=C(\C#CF)C(C)=N  20 ± 3
C=C(N)/C(C#CF)=C/C  39 ± 3

---

CC(=O)C(=S)C=O  0
O=C1CC(O)=C1S  4 ± 2
C=C(O)C(=S)C=O  8 ± 2
O=C1CC(O)C1=S  48 ± 2
O=CCC(O)=C=S  68 ± 2

---

CCC(=C=C=O)OC  0
COC1(C=C=O)CC1  41 ± 2
OC1COC2=C1CC2  63 ± 2
COC1(C#CO)CC1  173 ± 2